Loss of hydrogen cyanide, calculated (electronic energies, gas phase; products apart; closed-shell steps only)

(barrier, reaction energy; kcal/mol)
CCC(=C=S)C=N → C#N.CCC#CS: 46.0 ± 0.5, 26.9 ± 0.5
C=NC1(OC(N)=O)C=CCC1 → C#N.NC(=O)OC1=CCCC1: 49.2 ± 0.8, 6.0 ± 0.8
C=C(C)C1=CNSC1C#N → C#N.C=C(C)c1cnsc1: 57.2 ± 0.7, -4.3 ± 0.7
C=NC(=O)C(F)=C(C)C → C#N.CC(C)C(F)=C=O: 63.2 ± 0.6, 26.5 ± 0.6
N#CCC1=CC1B(O)O → C#N.C=C1C=C1B(O)O: 70.4 ± 0.7, 27.7 ± 0.6
N#CCC1=CC1 → C#N.C=C1C=C1: 73.5 ± 0.5, 33.0 ± 0.4
C=NC(=O)C(F)=C(C)C → C#N.CC(C)=C(F)[C]O: 77.7 ± 0.7, 56.5 ± 0.6
CC1=C(N=C=O)C(C#N)C1 → C#N.C=C1CC=C1N=C=O: 81.3 ± 0.7, 32.4 ± 0.7
CC(Br)N(C)CC=N → C#N.CC(Br)N(C)C: 88.0 ± 0.6, 8.2 ± 0.6
N=C[C@]12CCC[C@H]1C=C(N)C2 → C#N.NC1=C[C@@H]2CCC[C@@H]2C1: 102.9 ± 0.8, 12.0 ± 0.8
CCCC(C=N)CCC → C#N.CCCCCCC: 103.9 ± 2.1, 10.0 ± 0.6
N=CC(F)CN(N)N → C#N.NN(N)CCF: 106.5 ± 2.1, 9.4 ± 0.6